Easiest reactions found, calculated (electronic energies, gas phase; reactants and products apart; machine-learned potential, ±0.9 kcal/mol)

CNC.O=C1C=CC(=O)C(c2ccco2)=C1
1. CN(C)C1CC(=O)C(c2ccco2)=CC1=O; barrier 33.5 kcal/mol, reaction energy -18.5 kcal/mol  (addition)

---

CNC.O=C1C=CC(=O)C(CO)=C1
1. CN(C)C1(CO)CC(=O)C=CC1=O; barrier 38.7 kcal/mol, reaction energy -13.4 kcal/mol  (addition)
2. C=C(CO)C(=O)/C=C\C(=O)N(C)C; barrier 64.0 kcal/mol, reaction energy -8.7 kcal/mol

---

CBC.O=C1C=CC(=O)C=C1
1. CB(C)OC1C=CC(=O)C=C1; barrier 5.4 kcal/mol, reaction energy -48.4 kcal/mol  (addition)
2. CB(C)C1CC(=O)C=CC1=O; barrier 6.0 kcal/mol, reaction energy -29.8 kcal/mol  (addition)
3. CB(C)C1=CC(=O)C=CC1=O.[H][H]; barrier 26.5 kcal/mol, reaction energy 0.6 kcal/mol
4. CB(C)/C=C\C(=O)/C=C\C=O; barrier 34.5 kcal/mol, reaction energy 4.2 kcal/mol

---

CBC.O=C1C=CC(=O)C([N+](=O)[O-])=C1
1. CB(C)O/[N+]([O-])=C1\CC(=O)C=CC1=O; barrier 7.6 kcal/mol, reaction energy -53.8 kcal/mol  (addition)
2. C[BH-](C)[N+](=O)O.O=C1C#CC(=O)C=C1; barrier 63.8 kcal/mol, reaction energy 52.3 kcal/mol